Easiest reactions found, calculated (gas phase, no zero-point energy; products apart; closed-shell steps only)

Start: C/N=C(\Cl)ON1CCSC1
- C1=NCCS1.CNC(=O)Cl: reaction energy -199 ± 3 kJ/mol, barrier 99 ± 3 kJ/mol
- C1=NCSC1.CNC(=O)Cl: reaction energy -185 ± 3 kJ/mol, barrier 110 ± 3 kJ/mol
- CN(C(=O)Cl)N1CCSC1: reaction energy -121 ± 3 kJ/mol, barrier 161 ± 9 kJ/mol  ([1,3] shift of a group)
- C/N=C(\Cl)OCN1CCS1: reaction energy -22 ± 3 kJ/mol, barrier 197 ± 3 kJ/mol
- CN(C(=O)Cl)C1NCCS1: reaction energy -226 ± 3 kJ/mol, barrier 203 ± 3 kJ/mol
Start: CC[C@H](N)N[C@H](C)OC
- CC/C=N\C(C)OC.N: reaction energy 64 ± 3 kJ/mol, barrier 226 ± 3 kJ/mol  (loss of ammonia)
- C/C=N/C(N)CC.CO: reaction energy 55 ± 3 kJ/mol, barrier 227 ± 3 kJ/mol  (loss of methanol)
- CC/C=N/C(C)OC.N: reaction energy 48 ± 3 kJ/mol, barrier 236 ± 3 kJ/mol  (loss of ammonia)
- CCC=N.COC(C)N: reaction energy 63 ± 3 kJ/mol, barrier 250 ± 3 kJ/mol
- C/C=N\C(N)CC.CO: reaction energy 71 ± 3 kJ/mol, barrier 253 ± 3 kJ/mol  (loss of methanol)
- C/C=C/N.COC(C)N: reaction energy 72 ± 3 kJ/mol, barrier 315 ± 3 kJ/mol
- C/C=C/NC(C)OC.N: reaction energy 63 ± 3 kJ/mol, barrier 329 ± 3 kJ/mol  (loss of ammonia)
- CC.COC(C)/N=C/N: reaction energy 38 ± 3 kJ/mol, barrier 403 ± 3 kJ/mol  (loss of ethane)
Start: C=C(Br)CC(C)F
- C=C(Br)/C=C/C.F: reaction energy 49 ± 2 kJ/mol, barrier 251 ± 2 kJ/mol  (loss of hydrogen fluoride)
- C=CCC(=C)Br.F: reaction energy 72 ± 2 kJ/mol, barrier 261 ± 2 kJ/mol  (loss of hydrogen fluoride)
- C=C(Br)/C=C\C.F: reaction energy 64 ± 2 kJ/mol, barrier 263 ± 2 kJ/mol  (loss of hydrogen fluoride)
- C=C(C)Br.C=CF: reaction energy 115 ± 2 kJ/mol, barrier 265 ± 2 kJ/mol
- Br.C=C=CC(C)F: reaction energy 136 ± 2 kJ/mol, barrier 278 ± 2 kJ/mol  (loss of hydrogen bromide)
- Br.C#CCC(C)F: reaction energy 134 ± 2 kJ/mol, barrier 303 ± 2 kJ/mol  (loss of hydrogen bromide)
- CC(F)C/C=C\Br: reaction energy 4 ± 2 kJ/mol, barrier 358 ± 2 kJ/mol
- F[C@H]1CC[C@@H](Br)C1: reaction energy -60 ± 2 kJ/mol, barrier 471 ± 2 kJ/mol
Start: C/N=C1/[C@@H](C)C[C@@H]1OC
- CNC1=C(OC)CC1C: reaction energy 13 ± 3 kJ/mol, barrier 312 ± 3 kJ/mol